Loss of methylamine: 5 computed examples (electronic energies, gas phase; products apart; closed-shell steps only; machine-learned potential)

reaction energy, barrier in kJ/mol
- C=CC/C(=C\C)CCNC → C=CC/C(C=C)=C\C.CN: +66 ± 3, 273 ± 3
- CC(C)=CC(C)(CO)N(C)N → C/N=C(/C=C(C)C)CO.CN: +10 ± 3, 449 ± 9
- CNC(=N)C(C)C → CC(C)C#N.CN: +53 ± 2, 271 ± 2
- C=C1NCCC=C1C(O)NC → C=C1NCCC=C1C=O.CN: +47 ± 3, 151 ± 3
- CC/C(CNC)=C(/C)O → C=C(CC)C(C)=O.CN: +20 ± 3, 248 ± 3